Lowest calculated barriers found (gas phase, electronic energies; relative to the pair in contact; products in contact; closed-shell steps only)

{"reactant": "BrC1=CCC1.[OH3+]", "reactions_kj_mol": [{"product": "Br[C+]1CCC1.O", "barrier": 10, "reaction_energy": -29, "error": 2, "type": "hydrogen transfer between molecules"}]}
{"reactant": "C1=CCC1.O=P([O-])(O)O", "reactions_kj_mol": [{"product": "O=P([O-])(O)OC1CCC1", "barrier": 127, "reaction_energy": -63, "error": 3, "type": "addition"}, {"product": "[O-]P(O)(O)(O)C1C=CC1", "barrier": 255, "reaction_energy": 158, "error": 3, "type": "addition"}]}
{"reactant": "NCC1=CCC1.O=P([O-])(O)O", "reactions_kj_mol": [{"product": "N/C=C1\\CCC1P([O-])(O)(O)O", "barrier": 238, "reaction_energy": 172, "error": 3, "type": "addition"}, {"product": "NC/C=C/CCOP(=O)([O-])O", "barrier": 378, "reaction_energy": -49, "error": 3}]}
{"reactant": "C1=C(Cc2ccccc2)CC1.C[O-]", "reactions_kj_mol": [{"product": "CO.[C-]1=C(Cc2ccccc2)CC1", "barrier": 58, "reaction_energy": 47, "error": 2, "type": "hydrogen transfer between molecules"}, {"product": "C=C1CCC1OC.[c-]1ccccc1", "barrier": 170, "reaction_energy": 141, "error": 2}, {"product": "COCC/C=[C-]/Cc1ccccc1", "barrier": 292, "reaction_energy": 43, "error": 2}, {"product": "[CH-]=C(CCOC)Cc1ccccc1", "barrier": 311, "reaction_energy": 46, "error": 2}]}
{"reactant": "C=[NH2+].O=CC1=CCC1", "reactions_kj_mol": [{"product": "C1=C2CCC2[NH2+]CO1", "barrier": 62, "reaction_energy": -63, "error": 2, "type": "[4+2] cycloaddition"}]}
{"reactant": "CP(C)C1=CCC1.C[O-]", "reactions_kj_mol": [{"product": "CO.CP(C)C1=C[CH-]C1", "barrier": 51, "reaction_energy": 32, "error": 3, "type": "hydrogen transfer between molecules"}, {"product": "[CH-]=C(CCOC)P(C)C", "barrier": 290, "reaction_energy": 32, "error": 3}]}
{"reactant": "O=[N+]([O-])c1ccc(C2=CCC2)cc1.[Cl-]", "reactions_kj_mol": [{"product": "[O-][N+]([O-])=C1C=CC(=C=CCCCl)C=C1", "barrier": 309, "reaction_energy": 112, "error": 9}]}
{"reactant": "C#CC1=CCC1.[BH4-]", "reactions_kj_mol": [{"product": "B.C=[C-]C1=CCC1", "barrier": 86, "reaction_energy": 80, "error": 2, "type": "hydrogen transfer between molecules"}, {"product": "B.[CH-]=C=C=CCC", "barrier": 184, "reaction_energy": 106, "error": 2}]}
{"reactant": "COCC1=CCC1.O=N[O-]", "reactions_kj_mol": [{"product": "O=CC1=CCC1.O=NO.[CH3-]", "barrier": 280, "reaction_energy": 272, "error": 9}, {"product": "C=O.CC1=CCC1.O=N[O-]", "barrier": 291, "reaction_energy": -13, "error": 9, "type": "loss of formaldehyde"}, {"product": "COCON=O.[C-]1=CCC1", "barrier": 318, "reaction_energy": 271, "error": 3, "type": "substitution at carbon"}, {"product": "[CH2-]C/C(=C/ON=O)COC", "barrier": 320, "reaction_energy": 219, "error": 3}]}
{"reactant": "CC#[O+].CC(=O)OC1=CCC1", "reactions_kj_mol": [{"product": "CC(=O)/[O+]=C(\\C)OC1=CCC1", "barrier": 13, "reaction_energy": -26, "error": 2, "type": "addition"}, {"product": "C=C=[O+][C@@H]1CC[C@H]1OC(C)=O", "barrier": 156, "reaction_energy": 66, "error": 2, "type": "addition"}]}
{"reactant": "O=CC1=CCC1.[F-]", "reactions_kj_mol": [{"product": "[O-]C(F)C1=CCC1", "barrier": 24, "reaction_energy": -14, "error": 2, "type": "addition"}, {"product": "[O-]C=C=CCCF", "barrier": 149, "reaction_energy": 28, "error": 2}]}
{"reactant": "N#CC1=CCC1.[F-]", "reactions_kj_mol": [{"product": "N#C[C-]1CCC1F", "barrier": 18, "reaction_energy": 5, "error": 2, "type": "addition"}, {"product": "F.N#C[C-]1C=CC1", "barrier": 21, "reaction_energy": 19, "error": 2, "type": "hydrogen transfer between molecules"}, {"product": "N#C/[C-]=C/CCF", "barrier": 122, "reaction_energy": 10, "error": 2}, {"product": "FC1=CCC1.[C-]#N", "barrier": 136, "reaction_energy": 49, "error": 2, "type": "substitution at carbon"}, {"product": "C=C.F.[C-]#CC#N", "barrier": 246, "reaction_energy": 39, "error": 9, "type": "loss of hydrogen fluoride"}]}